Computed reactant, transition state and product (electronic energies, gas phase; ±0.7 kcal/mol)

C=CC(=O)OC(=C)C(=N)N → N=C(N)C(=O)CCC=C=O ([3,3] sigmatropic shift)

Start (Å)
C 0.300 -0.999 -2.088
C 1.292 -1.482 -1.340
C 1.211 -1.678 0.122
O 1.952 -2.385 0.737
O 0.141 -1.078 0.767
C 0.060 0.292 0.750
C 1.131 1.087 0.728
C -1.352 0.758 0.771
N -2.355 0.008 0.529
N -1.527 2.110 0.995
H 0.402 -0.937 -3.161
H -0.631 -0.660 -1.656
H 2.214 -1.838 -1.777
H 2.133 0.684 0.733
H 1.008 2.156 0.666
H -2.036 -0.938 0.340
H -2.498 2.344 1.131
H -0.919 2.519 1.684

Saddle point (Å), 35.8 kcal/mol above the start
C 0.674 -0.155 -1.617
C 1.191 -1.392 -1.290
C 0.635 -2.176 -0.273
O 0.252 -3.192 0.125
O 0.674 -0.962 1.177
C 0.262 0.209 0.849
C 1.068 1.075 0.133
C -1.218 0.459 0.975
N -2.053 -0.468 1.234
N -1.654 1.743 0.696
H 1.223 0.448 -2.325
H -0.391 0.023 -1.584
H 2.230 -1.625 -1.475
H 2.134 0.906 0.130
H 0.715 2.051 -0.167
H -1.540 -1.337 1.370
H -2.620 1.876 0.950
H -1.056 2.483 1.025

Product (Å), -3.0 kcal/mol from the start
C 0.722 0.208 -1.340
C 1.084 -1.254 -1.373
C 0.176 -2.199 -1.474
O -0.630 -3.030 -1.577
O 1.058 -0.428 1.978
C 0.446 0.217 1.159
C 1.124 0.876 -0.016
C -1.072 0.300 1.283
N -1.737 -0.546 1.961
N -1.705 1.284 0.547
H 1.226 0.732 -2.153
H -0.349 0.328 -1.497
H 2.109 -1.581 -1.277
H 2.197 0.791 0.146
H 0.868 1.937 -0.057
H -1.086 -1.213 2.373
H -2.681 1.380 0.782
H -1.227 2.165 0.470

Changing bonds at start, saddle and product (Å; atoms numbered as listed): C3–O5 1.39, 1.89, 3.98; C1–C7 3.60, 2.18, 1.54


CN(O)C1(Br)C=NCC1=O → CN(O)C1(Br)[C]NCC1=O ([1,2] hydrogen shift)

Start (Å)
O 0.964 0.814 2.031
C 0.162 0.092 1.497
C -0.537 -1.121 2.075
N -0.955 -1.923 0.927
C -0.792 -1.254 -0.147
C -0.245 0.133 0.025
H -1.414 -0.823 2.652
H 0.126 -1.684 2.728
H -1.073 -1.662 -1.110
C 0.454 0.568 -2.253
N 0.777 0.527 -0.841
O 1.247 1.830 -0.519
Br -1.889 1.353 0.042
H -0.312 1.319 -2.454
H 0.106 -0.413 -2.565
H 1.362 0.813 -2.792
H 1.558 1.743 0.395

Saddle point (Å), 79.6 kcal/mol above the start
O 1.071 0.707 1.959
C 0.225 0.040 1.418
C -0.516 -1.154 1.989
N -0.997 -1.886 0.800
C -0.811 -1.212 -0.353
C -0.221 0.142 -0.036
H -1.375 -0.840 2.581
H 0.130 -1.778 2.601
H -0.401 -2.420 -0.128
C 0.299 0.765 -2.308
N 0.709 0.642 -0.924
O 1.203 1.914 -0.530
Br -1.954 1.259 0.198
H -0.453 1.550 -2.409
H -0.113 -0.188 -2.625
H 1.176 1.015 -2.897
H 1.568 1.757 0.354

Product (Å), +30.8 kcal/mol from the start
O 1.142 0.668 1.917
C 0.320 -0.007 1.349
C -0.337 -1.269 1.876
N -0.760 -1.890 0.619
C -0.702 -1.219 -0.510
C -0.167 0.132 -0.080
H -1.186 -1.031 2.516
H 0.378 -1.883 2.416
H -1.127 -2.829 0.623
C 0.236 0.941 -2.321
N 0.685 0.757 -0.956
O 1.135 2.018 -0.494
Br -1.975 1.147 0.298
H -0.548 1.699 -2.355
H -0.150 -0.009 -2.677
H 1.088 1.258 -2.915
H 1.507 1.829 0.381

Bond lengths, start to saddle to product (Å; atoms in order): C5–H9 1.08, 1.30, 2.01; N4–H9 2.06, 1.23, 1.01


C=C=C=CCC(C)(Cl)CCN → C=C=C=C/C=C(/C)CCN.Cl (loss of hydrogen chloride)

Start (Å)
C -0.747 -4.901 1.353
C -0.553 -3.597 1.296
C -0.366 -2.346 1.235
C -0.193 -1.039 1.155
C -1.062 -0.142 0.325
C -0.403 0.377 -0.961
C -1.340 1.341 -1.667
Cl -0.172 -1.040 -2.067
C 0.981 0.978 -0.731
C 1.014 2.170 0.226
N 2.342 2.738 0.427
H -1.551 -5.365 0.802
H -0.105 -5.535 1.949
H 0.623 -0.588 1.711
H -1.345 0.732 0.917
H -1.977 -0.665 0.050
H -0.896 1.691 -2.598
H -2.285 0.853 -1.896
H -1.543 2.201 -1.029
H 1.379 1.287 -1.700
H 1.646 0.199 -0.353
H 0.628 1.881 1.206
H 0.366 2.968 -0.139
H 2.973 2.032 0.785
H 2.728 3.041 -0.457

Saddle point (Å), 50.9 kcal/mol above the start
C -0.706 -4.665 1.852
C -0.575 -3.362 1.693
C -0.448 -2.115 1.522
C -0.354 -0.817 1.284
C -1.167 -0.159 0.221
C -0.576 0.730 -0.713
C -1.444 1.650 -1.480
Cl -0.767 -1.238 -2.546
C 0.890 0.873 -0.814
C 1.341 2.062 0.079
N 2.774 2.274 0.098
H -1.369 -5.230 1.211
H -0.153 -5.194 2.615
H 0.314 -0.213 1.889
H -2.204 0.057 0.468
H -1.233 -0.897 -0.726
H -1.020 1.885 -2.451
H -2.442 1.239 -1.598
H -1.519 2.571 -0.887
H 1.177 1.066 -1.845
H 1.379 -0.039 -0.474
H 1.004 1.905 1.105
H 0.866 2.978 -0.273
H 3.254 1.455 0.445
H 3.123 2.450 -0.834

Product (Å), +8.9 kcal/mol from the start
C -1.712 -4.178 2.852
C -1.190 -3.183 2.155
C -0.681 -2.238 1.490
C -0.141 -1.242 0.792
C -0.911 -0.382 -0.084
C -0.412 0.645 -0.806
C -1.305 1.481 -1.669
Cl 0.320 -1.682 -3.304
C 1.032 1.058 -0.763
C 1.284 2.097 0.341
N 2.639 2.621 0.408
H -2.768 -4.402 2.800
H -1.091 -4.792 3.489
H 0.924 -1.068 0.891
H -1.973 -0.592 -0.144
H -0.139 -1.212 -2.199
H -1.011 1.391 -2.717
H -2.348 1.188 -1.575
H -1.216 2.537 -1.403
H 1.311 1.491 -1.726
H 1.690 0.202 -0.602
H 1.040 1.653 1.307
H 0.603 2.938 0.207
H 3.303 1.874 0.561
H 2.894 3.064 -0.464

Changing bonds at start, saddle and product (Å; atoms numbered as listed): C5–H16 1.09, 1.20, 2.40; C6–Cl8 1.81, 2.70, 3.49; Cl8–H16 2.81, 1.91, 1.29